Calculated reactions, lowest barriers found (electronic energies, gas phase; products apart; closed-shell steps only; ±0.03 eV)

reaction, barrier, reaction energy (eV)
NCCC1(F)CCN(O)C1 -> F.NCCC1=CN(O)CC1 | 2.41 | 0.51
NCCC1(F)CCN(O)C1 -> F.NC/C=C1\CCN(O)C1 | 2.45 | 0.68
NCCC1(F)CCN(O)C1 -> NCCC1(F)CC=NC1.O | 2.56 | -1.16
NCCC1(F)CCN(O)C1 -> CCC(F)(CCN)CN=O | 4.48 | 0.71
NCCC1(F)CCN(O)C1 -> CC(F)(CCN)CCN=O | 4.55 | 0.60
NCCC1(F)CCN(O)C1 -> C=N.CC1(F)CCN(O)C1 | 4.69 | 0.86
C=CC(C)(C)C(CC)OC -> CO[C@@H]1CC[C@H](C)C1(C)C | 3.90 | -0.81
C=CC(C)(C)C(CC)OC -> CC[C@@H]1OC[C@@H](C)C1(C)C | 4.03 | -0.96
C=CC(C)(C)C(CC)OC -> CO[C@@H]1[C@H](C)CCC1(C)C | 4.51 | -0.73
C=C1COC(C)(N)SC1 -> C=C(CS)COC(C)=N | 1.65 | 0.14
C=C1COC(C)(N)SC1 -> C=C(CO)CSC(C)=N | 2.39 | 0.31
C=C1COC(C)(N)SC1 -> C=C(CO)CSC(=C)N | 2.49 | 0.62
C=C1COC(C)(N)SC1 -> C=C1COC(=C)SC1.N | 3.34 | 0.94
C=C1COC(C)(N)SC1 -> C[C@@]12CO[C@@](C)(N1)SC2 | 3.47 | -0.54
C=C1COC(C)(N)SC1 -> C=C(CC)CSC(N)=O | 3.67 | -0.86
C=C1COC(C)(N)SC1 -> C.C=C1COC(=N)SC1 | 4.48 | 0.59
C=C1COC(C)(N)SC1 -> CC1=[NH+]CC(C[S-])CO1 | 5.16 | 1.09
CCCOC(C=O)CCl -> CCC=O.O/C=C/CCl | 2.44 | 0.40
CCCOC(C=O)CCl -> CCC=O.O/C=C\CCl | 2.53 | 0.39
CCCOC(C=O)CCl -> C=C(C=O)OCCC.Cl | 2.61 | 0.42
CCCOC(C=O)CCl -> CCCO.O=C/C=C/Cl | 3.03 | 0.57
CCCOC(C=O)CCl -> CCCO/C(=C/O)CCl | 3.19 | 0.24
CCCOC(C=O)CCl -> CCC.O=CC(=O)CCl | 3.80 | 0.24